[1,5] hydrogen shift, calculated (electronic energies, gas phase; closed-shell steps only; machine-learned potential)

(reaction energy; kcal/mol)
- CC(C)/C(=C/N=O)CCO → CC(C)C(/C=N\O)=C/CO: -9.7 ± 0.7
- COC1=C(C)C(N)=CC1 → COC1C=CC(N)=C1C: 6.0 ± 0.6
- CC1=NC(N)C=C1 → CC1=CCC(N)=N1: -9.3 ± 0.5
- C=N/N=C(\N=O)C1=C(O)C1C → C=NN/C(N=O)=C1C(C)=C\1O: -10.5 ± 2.1
- NC#CC1=CCCO1 → N=C=C=C1CCCO1: -3.9 ± 0.6